Loss of carbon monoxide, calculated barrier (gas phase, electronic energies; closed-shell steps only; from a machine-learned potential, ±0.4 kcal/mol)

(barrier; kcal/mol)
O=C(Cl)CCF | FCCCl.[C-]#[O+] | 84.4
O=C(Cl)CF | FCCl.[C-]#[O+] | 78.9
CC(C)(C)CC(=O)Cl | CC(C)(C)CCl.[C-]#[O+] | 81.5
CCC(=O)Cl | CCCl.[C-]#[O+] | 83.1
O=C(Cl)CCCl | ClCCCl.[C-]#[O+] | 84.5
COCCC(=O)Cl | COCCCl.[C-]#[O+] | 83.5